[1,3] shift of a group, calculated barrier (gas phase, no zero-point energy; closed-shell steps only; from a machine-learned potential, ±0.6 kcal/mol)

(barrier; kcal/mol)
- C#COC(C)(N)C=N → CC(N)(C=N)C=C=O: 26.2
- C[BH2-]/[O+]=C/C(C)(C)C → BOC(C)C(C)(C)C: 26.9
- CC(C)(Cl)C(=C=O)C#N → CC(C)=C(C#N)C(=O)Cl: 32.1
- CC1=C(C)C1N=C=CN → CC1=C(C)/C(=C/N)N=C1: 40.8
- COC(=O)SCN → COC(=S)OCN: 42.8
- FC1=NC1Cl → FC1(Cl)C=N1: 46.3
- C=C(Cl)P(F)CF → FCC/C(Cl)=P/F: 64.4
- CO/C(P)=C1/CC1C → C[C@H]1C[C@]1(C)C(=O)P: 67.2
- CC(C)(C#CF)CO → CC(C)=C=C(F)CO: 69.3
- CC/C(CN)=C(\F)Br → C=C(CC)C(N)(F)Br: 74.1